Computed reactions, easiest found (gas phase, no zero-point energy; relative to the pair in contact; products in contact)

reaction, barrier, reaction energy (kJ/mol)
[OH3+].c1ccoc1 >> O.c1cc[oH+]c1  18 ± 1  -26 ± 1
FC(F)(F)c1ccco1.[OH3+] >> F.FC(F)=C1C=CC=[O+]1.O  12 ± 3  -30 ± 3
FC(F)(F)c1ccco1.[OH3+] >> FC(F)(F)C1C=CC=[O+]1.O  18 ± 3  -41 ± 3
FC(F)(F)c1ccco1.[OH3+] >> FC(F)(F)C1=CCC=[O+]1.O  32 ± 3  -2 ± 3
CP(C)c1ccco1.[OH3+] >> CP(C)c1ccc[oH+]1.O  8 ± 3  -22 ± 3
CP(C)c1ccco1.[OH3+] >> CP(C)C1=[O+]CC=C1.O  11 ± 3  -107 ± 3
COc1ccco1.[OH-] >> COc1[c-]cco1.O  26 ± 1  17 ± 1
COc1ccco1.[OH-] >> COc1cc[c-]o1.O  35 ± 1  19 ± 1
COc1ccco1.[OH-] >> COc1c[c-]co1.O  44 ± 1  33 ± 1
COc1ccco1.[OH-] >> O.[CH2-]Oc1ccco1  47 ± 1  43 ± 1
COc1ccco1.[OH-] >> CO[C-]1C=CC(O)O1  112 ± 2  66 ± 8
[OH-].[SiH3]c1ccco1 >> O.[SiH3]c1c[c-]co1  9 ± 2  -7 ± 2
[OH-].[SiH3]c1ccco1 >> O.[SiH3]c1[c-]cco1  9 ± 2  -8 ± 2
CC(=O)Oc1ccco1.[OH-] >> CC(=O)Oc1cc[c-]o1.O  5 ± 2  -14 ± 2
CC(=O)Oc1ccco1.[OH-] >> CC(=O)Oc1c[c-]co1.O  21 ± 2  7 ± 2
CC(=O)Oc1ccco1.[OH-] >> CC(=O)O/C([O-])=C/C=C/O  123 ± 2  -142 ± 2
N#CCc1ccco1.[OH-] >> N#CCc1cc[c-]o1.O  4 ± 3  -16 ± 3
N#CCc1ccco1.[OH-] >> N#CCc1c[c-]co1.O  20 ± 3  4 ± 3
Fc1ccc(-c2ccco2)cc1.[OH-] >> Fc1ccc(-c2[c-]cco2)cc1.O  25 ± 4  15 ± 4
Fc1ccc(-c2ccco2)cc1.[OH-] >> Fc1ccc(-c2cc[c-]o2)cc1.O  32 ± 4  10 ± 4
Fc1ccc(-c2ccco2)cc1.[OH-] >> Fc1[c-]cc(-c2ccco2)cc1.O  38 ± 4  17 ± 4
Fc1ccc(-c2ccco2)cc1.[OH-] >> Fc1ccc(-c2c[c-]co2)cc1.O  46 ± 4  29 ± 4
Fc1ccc(-c2ccco2)cc1.[OH-] >> Fc1c[c-]c(-c2ccco2)cc1.O  56 ± 4  40 ± 4